Calculated reaction path (gas phase, electronic energies; ±0.03 eV)

C/C=C(N)\C=C(/C)CBr → CCC(=N)/C=C(\C)CBr ([1,3] hydrogen shift)

Reactant (Å):
C -1.67 -1.33 0.68
C -1.43 -1.10 -0.78
C -0.72 -0.09 -1.31
N -0.72 0.18 -2.69
C -0.00 0.93 -0.53
C 0.94 0.71 0.40
C 1.45 -0.65 0.79
C 1.55 1.87 1.09
Br 1.01 1.92 2.98
H -1.16 -2.22 1.04
H -2.74 -1.47 0.87
H -1.34 -0.48 1.28
H -1.91 -1.78 -1.47
H -1.13 -0.55 -3.24
H 0.20 0.41 -3.05
H -0.25 1.96 -0.77
H 2.54 -0.64 0.82
H 1.10 -0.92 1.78
H 1.12 -1.41 0.09
H 1.23 2.82 0.68
H 2.64 1.82 1.13

Transition state (Å), 2.79 eV above it:
C -1.80 -1.41 0.43
C -1.29 -1.11 -0.96
C -0.66 0.12 -1.32
N -1.09 0.41 -2.55
C 0.19 1.04 -0.56
C 1.05 0.70 0.42
C 1.34 -0.69 0.88
C 1.81 1.79 1.10
Br 1.24 1.97 2.96
H -1.21 -2.17 0.95
H -2.83 -1.77 0.40
H -1.79 -0.51 1.04
H -0.86 -1.95 -1.51
H -1.80 -0.66 -2.32
H -0.46 0.94 -3.17
H 0.11 2.09 -0.82
H 2.42 -0.84 0.95
H 0.93 -0.85 1.88
H 0.92 -1.43 0.21
H 1.64 2.76 0.64
H 2.87 1.57 1.15

Product (Å), at 0.01 eV:
C -2.10 -0.85 0.29
C -1.42 -0.96 -1.06
C -0.66 0.29 -1.45
N -0.95 0.82 -2.58
C 0.31 0.94 -0.54
C 1.15 0.42 0.37
C 1.33 -1.02 0.74
C 2.05 1.37 1.10
Br 1.57 1.46 3.00
H -1.39 -0.70 1.10
H -2.67 -1.76 0.51
H -2.80 -0.01 0.30
H -0.75 -1.82 -1.08
H -2.15 -1.12 -1.85
H -0.40 1.66 -2.72
H 0.37 2.01 -0.69
H 2.38 -1.29 0.63
H 1.06 -1.18 1.78
H 0.74 -1.69 0.12
H 1.97 2.38 0.74
H 3.08 1.04 1.09

Bond lengths, start to saddle to product (Å; atoms in order): N4–H14 1.01, 1.31, 2.39; C2–H14 2.54, 1.51, 1.09


CC#C[C@@]12CCC[C@@H]1O2 → CC#CC1=CCCC1O

Reactant (Å):
C -2.37 -0.22 3.13
C -1.41 -0.09 2.04
C -0.62 0.04 1.13
C 0.32 0.15 0.05
C 0.80 -1.09 -0.67
C 1.56 -0.54 -1.89
C 0.88 0.80 -2.22
C 0.38 1.28 -0.88
O 1.34 1.15 0.17
H -1.86 -0.22 4.09
H -3.08 0.60 3.12
H -2.92 -1.16 3.04
H -0.07 -1.68 -0.97
H 1.43 -1.71 -0.03
H 1.54 -1.23 -2.73
H 2.60 -0.37 -1.62
H 1.56 1.51 -2.68
H 0.03 0.66 -2.89
H -0.29 2.13 -0.79

Transition state (Å), 2.57 eV above it:
C -2.76 -0.29 2.83
C -1.74 -0.21 1.80
C -0.88 -0.14 0.95
C 0.06 -0.06 -0.08
C 0.95 -1.06 -0.55
C 1.41 -0.68 -1.97
C 1.15 0.84 -2.03
C 0.66 1.21 -0.63
O 1.67 1.21 0.33
H -2.29 -0.30 3.81
H -3.43 0.57 2.78
H -3.35 -1.20 2.73
H 0.90 -2.08 -0.20
H 1.75 -0.28 0.09
H 0.82 -1.21 -2.72
H 2.45 -0.93 -2.12
H 2.04 1.41 -2.27
H 0.38 1.08 -2.77
H 0.03 2.10 -0.58

Product (Å), at -0.49 eV:
C -2.45 -0.28 3.09
C -1.59 -0.26 1.91
C -0.88 -0.26 0.94
C -0.04 -0.20 -0.21
C 0.40 -1.23 -0.95
C 1.30 -0.78 -2.07
C 1.10 0.74 -2.08
C 0.58 1.11 -0.68
O 1.59 1.55 0.22
H -1.85 -0.28 4.00
H -3.09 0.60 3.11
H -3.08 -1.16 3.10
H 0.15 -2.26 -0.75
H 2.10 0.78 0.49
H 1.03 -1.23 -3.02
H 2.33 -1.07 -1.87
H 2.01 1.31 -2.30
H 0.35 1.00 -2.81
H -0.14 1.92 -0.71

Changing bonds at start, saddle and product (Å; atoms numbered as listed): C4–O9 1.44, 2.09, 2.42; C5–H14 1.09, 1.28, 3.00; O9–H14 2.87, 1.52, 0.96


ClCC1=CCC1=C=CBr → C=CC(=C=C=CBr)CCl (ring opening)

Reactant (Å):
Cl 1.03 -1.53 -2.38
C -0.30 -1.74 -1.20
C -0.01 -1.02 0.06
C 0.21 -1.39 1.34
C 0.38 0.04 1.83
C 0.13 0.41 0.36
C 0.08 1.52 -0.32
C 0.02 2.62 -1.01
Br -1.62 3.56 -1.25
H -0.41 -2.81 -1.03
H -1.20 -1.35 -1.68
H 0.25 -2.34 1.84
H 1.38 0.30 2.20
H -0.38 0.40 2.52
H 0.85 3.10 -1.50

Transition state (Å), 1.54 eV above it:
Cl 0.32 -1.67 -2.58
C -0.66 -1.79 -1.09
C -0.09 -0.96 0.00
C 0.49 -1.34 1.20
C 0.46 -0.19 2.04
C -0.05 0.44 0.05
C 0.11 1.59 -0.47
C 0.29 2.81 -0.93
Br -1.11 3.77 -1.76
H -0.69 -2.84 -0.81
H -1.66 -1.45 -1.35
H 1.00 -2.27 1.41
H 1.27 0.06 2.72
H -0.50 0.25 2.28
H 1.22 3.35 -0.90

Product (Å), at -0.01 eV:
Cl 0.64 -2.45 -2.13
C -0.61 -1.70 -1.09
C 0.02 -0.73 -0.13
C 0.93 -1.26 0.88
C 1.51 -0.53 1.85
C -0.28 0.56 -0.24
C -0.57 1.79 -0.34
C -0.88 3.06 -0.45
Br -2.07 3.69 -1.77
H -1.08 -2.52 -0.55
H -1.32 -1.21 -1.74
H 1.12 -2.32 0.82
H 2.17 -1.00 2.56
H 1.34 0.53 1.93
H -0.49 3.84 0.19

Bond lengths, start to saddle to product (Å; atoms in order): C5–C6 1.54, 2.14, 2.96